Calculated reactions (gas phase, no zero-point energy; closed-shell steps only; from a machine-learned potential)

# OCC[C@@H](O)[C@H](O)[SiH3]
* OCC[C@@H](O)[C@@H]1O[SiH2]1.[H][H], barrier 65.4 ± 0.6 kcal/mol  (loss of hydrogen)
* O.OCC/C(O)=C\[SiH3], barrier 72.6 ± 0.6 kcal/mol  (loss of water)
* O=CCCO.OC[SiH3], barrier 91.3 ± 0.6 kcal/mol
* C=O.C[C@@H](O)[C@H](O)[SiH3], barrier 96.2 ± 0.6 kcal/mol  (loss of formaldehyde)

* * *

# O=C([O-])CC(=O)c1ccc(C(F)(F)F)cc1
* C=C([O-])c1ccc(C(F)(F)F)cc1.O=C=O, barrier 13.6 ± 1.1 kcal/mol  (dissociation)
* O=C(/C=C(\[O-])O)c1ccc(C(F)(F)F)cc1, barrier 39.4 ± 1.1 kcal/mol  ([1,3] hydrogen shift)

* * *

# C=C(C)C(C)(Cl)[SiH2]CS
* C=C(C)[C@@H](C)[Si@H](Cl)CS, barrier 42.7 ± 0.6 kcal/mol
* C[C@@H]1CSC[SiH2][C@@]1(C)Cl, barrier 59.8 ± 2.1 kcal/mol
* C[C@@H]1CSC[SiH2][C@]1(C)Cl, barrier 60.5 ± 0.6 kcal/mol
* C=C(C)/C(C)=[SiH]/CS.Cl, barrier 61.8 ± 2.1 kcal/mol  (loss of hydrogen chloride)
* C=C(C)/C(C)=[SiH]\CS.Cl, barrier 64.3 ± 2.1 kcal/mol  (loss of hydrogen chloride)
* C=C(C)C(C)([SiH3])Cl.C=S, barrier 74.5 ± 0.6 kcal/mol
* C=C(C)C(C)(Cl)C[SiH2]S, barrier 78.2 ± 0.7 kcal/mol
* C=C(C)C(C)Cl.[SiH2]=CS, barrier 90.9 ± 0.6 kcal/mol

* * *

# CCC(CCO)NN
* C=CC(CC)NN.O, barrier 71.5 ± 0.6 kcal/mol  (loss of water)
* CC/C=C/CO.NN, barrier 72.9 ± 0.6 kcal/mol
* C/C=C/CCO.NN, barrier 76.6 ± 0.6 kcal/mol
* C=C(CC)NN.CO, barrier 90.5 ± 2.1 kcal/mol  (loss of methanol)
* C=O.CCC(C)NN, barrier 93.1 ± 2.1 kcal/mol  (loss of formaldehyde)
* CC/C=N\N.CCO, barrier 101.1 ± 0.6 kcal/mol  (loss of ethanol)